Calculated reactions (gas phase, no zero-point energy; relative to separate molecules; closed-shell steps only)

reactant: CCC1NC1=O.O=C(O)C1=CN1
product: CC[C@@H]1N[C@@]1(O)[C@@H]1N=C1C(=O)O
barrier: 11 ± 1 kcal/mol

---

reactant: C[C@@H]1NC[C@H]1S.OC1=C2CC12O
product: C[C@@H]1NC[C@H]1S[C@H]1CC(O)=C1O
barrier: 12 ± 1 kcal/mol

---

reactant: C[C@H](O)[C@@H](C)O[C@@](C)(O)Br
product: Br.CC(=O)O[C@H](C)[C@H](C)O
barrier: 12 ± 1 kcal/mol

reactant: C[C@H](O)[C@@H](C)O[C@@](C)(O)Br
product: CC(=O)Br.C[C@H](O)[C@@H](C)O
barrier: 44 ± 1 kcal/mol

reactant: C[C@H](O)[C@@H](C)O[C@@](C)(O)Br
product: C[C@H](O)[C@@H](C)O[C@@H](O)CBr
barrier: 65 ± 1 kcal/mol

reactant: C[C@H](O)[C@@H](C)O[C@@](C)(O)Br
product: C=C[C@@H](C)O[C@@](C)(O)Br.O
barrier: 74 ± 1 kcal/mol

---

reactant: C#CC(Br)=C=O.C=COC1C=C1
product: C#C[C@@]1(Br)C(=O)C[C@@H]1OC1C=C1
barrier: 1 ± 1 kcal/mol

---

reactant: C=C(F)C(=O)C(C)=O
product: CC(=O)C1=C(F)CO1
barrier: 57 ± 1 kcal/mol

reactant: C=C(F)C(=O)C(C)=O
product: C=C(O)C(=O)C(=C)F
barrier: 69 ± 1 kcal/mol

reactant: C=C(F)C(=O)C(C)=O
product: C#CC(=O)C(C)=O.F
barrier: 79 ± 1 kcal/mol

---

reactant: C/C=C(/C)SN(C)SC
product: C=NSC.CCC(C)=S
barrier: 38 ± 1 kcal/mol

reactant: C/C=C(/C)SN(C)SC
product: C/C=C(C)\S(=N\C)SC
barrier: 47 ± 2 kcal/mol

---

reactant: C=CC(C)C(=C)/C=C/CO
product: C=C[C@@H](C)C1=C[C@@H](CO)C1
barrier: 45 ± 1 kcal/mol

---

reactant: CC1CN(N)C1.CCC#CN=O
product: CCC(=C=N[O-])[NH2+]N1CC(C)C1
barrier: 12 ± 1 kcal/mol

reactant: CC1CN(N)C1.CCC#CN=O
product: CC[C@@H](C#[N+][O-])[C@@H]1[C@H](C)CN1N
barrier: 33 ± 2 kcal/mol

reactant: CC1CN(N)C1.CCC#CN=O
product: CC[C@@]1(C#[N+][O-])CN(N)C[C@H]1C
barrier: 63 ± 2 kcal/mol

---

reactant: C#CCC=O.N=C=C(O)CS
product: C=C(CC=O)C(O)(C#N)CS
barrier: 17 ± 1 kcal/mol

reactant: C#CCC=O.N=C=C(O)CS
product: N#CC(O)(/C=C/CC=O)CS
barrier: 17 ± 1 kcal/mol

reactant: C#CCC=O.N=C=C(O)CS
product: C#CCC(O)C(=N)/C(O)=C/S
barrier: 18 ± 1 kcal/mol

reactant: C#CCC=O.N=C=C(O)CS
product: C=C(CC=O)C(=N)C(=O)CS
barrier: 24 ± 1 kcal/mol

---

reactant: CC(O)C1=CCNC1
product: C=CC1=CCNC1.O
barrier: 68 ± 1 kcal/mol

reactant: CC(O)C1=CCNC1
product: C[C@@H](O)[C@]12CN[C@H]1C2
barrier: 69 ± 1 kcal/mol

reactant: CC(O)C1=CCNC1
product: C[C@@H](O)[C@@H]1[C@H]2CN[C@H]21
barrier: 70 ± 1 kcal/mol

reactant: CC(O)C1=CCNC1
product: C1=CCNC1.CC=O
barrier: 89 ± 1 kcal/mol

reactant: CC(O)C1=CCNC1
product: C/C=C1\C=CNC1.O
barrier: 89 ± 1 kcal/mol

reactant: CC(O)C1=CCNC1
product: C.O=CC1=CCNC1
barrier: 90 ± 1 kcal/mol

---

reactant: O=C=N[C@@]12C=C1[C@H]2O
product: O=C=N[C]C=C=CO
barrier: 26 ± 1 kcal/mol

reactant: O=C=N[C@@]12C=C1[C@H]2O
product: C#CC(O)[C]N=C=O
barrier: 32 ± 1 kcal/mol

reactant: O=C=N[C@@]12C=C1[C@H]2O
product: N#CO[C@]12C=C1[C@@H]2O
barrier: 45 ± 1 kcal/mol

---

reactant: CC1OC1(C)C.O=C=C=C(O)O
product: CC1(C)OC1CC([C]O)=C(O)O
barrier: 73 ± 1 kcal/mol